Isomers by computed energy, eV (gas phase, electronic energies; best shapes found; ±0.018 eV)

| isomer | energy |
|---|---|
| CCC1(/N=C(/C)N)CS1 | 0.00 |
| C/C=C(CS)\N=C(\C)N | 0.05 |
| CC/C(CS)=N\C(C)=N | 0.26 |
| C=C/C(CS)=N\C(C)N | 0.83 |

| isomer | energy |
|---|---|
| CC(=O)NCS | 0.00 |
| CC(=O)C(N)S | 0.48 |
| CC(N)(O)C=S | 0.84 |
| CC(O)(S)C=N | 0.87 |
| C[C@@]1(O)N[C@H]1S | 1.47 |
| C[C-](O)/[NH+]=C\S | 2.26 |